Easiest reactions found, calculated (gas phase, no zero-point energy; ±0.7 kcal/mol)

From CN1N[C@@]12NCO[C@]2(F)Cl
* CN([NH-])C1=[NH+]COC1(F)Cl, reaction energy 5.0 kcal/mol, barrier 43.5 kcal/mol  (ring opening)
* C[N-]NC1=[NH+]COC1(F)Cl, reaction energy 9.3 kcal/mol, barrier 46.5 kcal/mol  (ring opening)
* CN1N[C@@]2(Cl)NCO[C@@]12F, reaction energy -2.9 kcal/mol, barrier 49.6 kcal/mol
* C=N[C@@]1(N)NCO[C@]1(F)Cl, reaction energy -32.5 kcal/mol, barrier 56.5 kcal/mol
* CN(N)C1=NCOC1(F)Cl, reaction energy -21.3 kcal/mol, barrier 56.6 kcal/mol